Easiest reactions found, calculated (gas phase, no zero-point energy; relative to separate molecules; products apart, ions in contact; closed-shell steps only; machine-learned potential)

From C=C=C(Cl)CF.CON(C)C=S
→ C#CC(Cl)(CF)SCN(C)OC: Ea = 37 ± 1 kcal/mol   ΔE -3 ± 1 kcal/mol

From C=CNC(C)CCC
→ C/C=C\CC.CC=N: Ea = 57 ± 1 kcal/mol   ΔE 17 ± 1 kcal/mol
→ C/C=N/C(C)CCC: Ea = 64 ± 1 kcal/mol   ΔE -6 ± 1 kcal/mol
→ C=CCCC.C=CN: Ea = 77 ± 1 kcal/mol   ΔE 21 ± 1 kcal/mol
→ C.C=C/N=C/CCC: Ea = 87 ± 2 kcal/mol   ΔE 15 ± 1 kcal/mol
→ C[C@H]1C[C@H](C)[C@@H](C)N1: Ea = 90 ± 1 kcal/mol   ΔE -16 ± 1 kcal/mol
→ CC1CCCCCN1: Ea = 108 ± 1 kcal/mol   ΔE -10 ± 1 kcal/mol
→ C=CNCC(C)CC: Ea = 117 ± 1 kcal/mol   ΔE 1 ± 1 kcal/mol

From C[OH+]CO
→ C=O.C[OH2+]: Ea = 17 ± 1 kcal/mol   ΔE -2 ± 1 kcal/mol
→ C=[O+]C.O: Ea = 26 ± 1 kcal/mol   ΔE 1 ± 1 kcal/mol
→ COC=[OH+].[H][H]: Ea = 68 ± 1 kcal/mol   ΔE 11 ± 1 kcal/mol
→ C=[O+]CO.[H][H]: Ea = 69 ± 1 kcal/mol   ΔE 32 ± 1 kcal/mol

From COC#CCC(F)=S
→ COC1=C2CC2(F)S1: Ea = 47 ± 1 kcal/mol   ΔE 30 ± 1 kcal/mol
→ COc1ccc(F)s1: Ea = 47 ± 1 kcal/mol   ΔE -44 ± 1 kcal/mol
→ COC1=C=CC(F)S1: Ea = 54 ± 1 kcal/mol   ΔE 11 ± 1 kcal/mol
→ COC#C/C=C(\F)S: Ea = 58 ± 1 kcal/mol   ΔE 5 ± 1 kcal/mol
→ COC#CC=C=S.F: Ea = 63 ± 1 kcal/mol   ΔE 18 ± 1 kcal/mol

From COC(=O)C/C(C)=[O+]\C(F)(F)F
→ COC(=O)C[C+](C)F.O=C(F)F: Ea = 38 ± 1 kcal/mol   ΔE 8 ± 1 kcal/mol
→ C/[O+]=C1\O[C@H]1[C@H](C)OC(F)(F)F: Ea = 41 ± 1 kcal/mol   ΔE 29 ± 1 kcal/mol
→ CC/C(=[O+]\C(F)(F)F)C(=O)OC: Ea = 46 ± 1 kcal/mol   ΔE 14 ± 1 kcal/mol

From CN[C@H]1O[C@@H]1C.FC1=COC1
→ CC1OC1[NH+](C)C1OC[C-]1F: Ea = 35 ± 1 kcal/mol   ΔE 31 ± 1 kcal/mol

From CC(C)(N)OS.CN(C)C(=O)Cl
→ CN(C)C(O)(Cl)SOC(C)(C)N: Ea = 36 ± 1 kcal/mol   ΔE 2 ± 1 kcal/mol
→ CC(C)(N)OSC(=O)Cl.CNC: Ea = 39 ± 1 kcal/mol   ΔE 6 ± 1 kcal/mol
→ CN(C)C(O)(Cl)NC(C)(C)OS: Ea = 49 ± 1 kcal/mol   ΔE 8 ± 1 kcal/mol
→ CN(C)C(Cl)OSOC(C)(C)N: Ea = 71 ± 1 kcal/mol   ΔE 9 ± 1 kcal/mol

From C=C(N)P1S[C@]2(C)C[C@]12Br
→ C=C(N)/P=C(\Br)CC(C)=S: Ea = 38 ± 1 kcal/mol   ΔE 11 ± 1 kcal/mol
→ C/C(N)=P\SC1(C)C=C1Br: Ea = 52 ± 1 kcal/mol   ΔE 32 ± 1 kcal/mol